Isomers, calculated energies in eV (gas phase, no zero-point energy; best shapes found; ±0.02 eV)

isomer,energy
CC(=O)[C@]1(O)CC[C@@](C)(O)O1,0.00
CC(=O)CCC(O)(O)C(C)=O,0.11
C=C(O)C(O)(O)CCC(C)=O,0.60
C=C(O)CCC(O)(O)C(C)=O,0.70

---

isomer,energy
C[C@@H]1N[C@@H]2SCC[C@@H]2O1,0.00
C[C@H]1N[C@@H]2SCC[C@@H]2O1,0.03
C=CO[C@H]1CCS[C@H]1N,0.84
C=COC(C=N)CCS,1.56

---

isomer,energy
N=C1CCCC1=O,0.00
N[C@]12C[C@H]1CC2=O,1.24
C=CCC(N)=C=O,1.43
C=CCOC#CN,3.12

---

isomer,energy
CCB(C)N(S)C(=N)S,0.00
CCB(C)N(S)/C=[NH+]/[S-],0.71
CCB(C)N(S)C1NS1,0.87